Easiest reactions found, calculated (electronic energies, gas phase; products apart; from a machine-learned potential, ±0.8 kcal/mol)

C#C[C@](N)(N=O)[C@@H](O)CCC

| product | barrier (kcal/mol) | reaction energy (kcal/mol) |
|---|---|---|
| C#C/C(N)=N/O.CCCC=O | 22.4 | -8.0 |
| C#CC(N)(/C=C/CC)N=O.O | 76.0 | +17.4 |
| C=C1O[C@@H](CCC)[C@@]1(N)N=O | 81.3 | -9.4 |
| C=C1N[C@@]1(N=O)[C@@H](O)CCC | 98.7 | +8.1 |